Calculated reactions, lowest barriers found (gas phase, no zero-point energy; products apart; closed-shell steps only)

reactant: C=N[C@@H](C)/C=N\[C@@](C)(Cl)Br
product: C=N/C(C)=C/N=C(\C)Br.Cl
barrier: 33.9 ± 0.7 kcal/mol
reaction energy: +4.8 ± 0.7 kcal/mol

* * *

reactant: CC1=C(N)CC1=O
product: C=C(N)C(C)=C=O
barrier: 27.1 ± 0.5 kcal/mol
reaction energy: +8.1 ± 0.5 kcal/mol

reactant: CC1=C(N)CC1=O
product: C=C1[C@]2(N)C[C@]12O
barrier: 70.3 ± 0.5 kcal/mol
reaction energy: +55.4 ± 0.5 kcal/mol

reactant: CC1=C(N)CC1=O
product: CC1C(=N)CC1=O
barrier: 78.1 ± 0.5 kcal/mol
reaction energy: +8.7 ± 0.5 kcal/mol

reactant: CC1=C(N)CC1=O
product: CC1=C(N)C=C1O
barrier: 86.6 ± 0.5 kcal/mol
reaction energy: +53.8 ± 0.5 kcal/mol

reactant: CC1=C(N)CC1=O
product: CC(=O)C(C)=C=N
barrier: 88.4 ± 0.5 kcal/mol
reaction energy: +4.6 ± 0.5 kcal/mol

reactant: CC1=C(N)CC1=O
product: CC1=C(O)CC1=N
barrier: 88.8 ± 0.6 kcal/mol
reaction energy: +14.0 ± 0.5 kcal/mol

* * *

reactant: C[C@@]1(Br)C[C@@H]1C1=NS1
product: C[C@@]1(Br)C[C@@H]1C#[N+][S-]
barrier: 25.6 ± 0.6 kcal/mol
reaction energy: -9.2 ± 0.6 kcal/mol

reactant: C[C@@]1(Br)C[C@@H]1C1=NS1
product: C[C@@]1(Br)C[C@@H]1N=C=S
barrier: 40.6 ± 2.1 kcal/mol
reaction energy: -33.7 ± 0.6 kcal/mol

reactant: C[C@@]1(Br)C[C@@H]1C1=NS1
product: C[C@@]1(Br)CSC2=N[C@@H]21
barrier: 57.0 ± 2.1 kcal/mol
reaction energy: -1.2 ± 0.6 kcal/mol

* * *

reactant: OC(OCl)OBr
product: O=COBr.OCl
barrier: 39.4 ± 0.4 kcal/mol
reaction energy: +3.0 ± 0.4 kcal/mol

reactant: OC(OCl)OBr
product: O=COCl.OBr
barrier: 41.6 ± 0.4 kcal/mol
reaction energy: +4.2 ± 0.4 kcal/mol

reactant: OC(OCl)OBr
product: ClOBr.O=CO
barrier: 46.5 ± 2.0 kcal/mol
reaction energy: +0.9 ± 0.4 kcal/mol

* * *

reactant: C=C=NC=C(C)C
product: C=C/N=C\C(=C)C
barrier: 36.7 ± 0.5 kcal/mol
reaction energy: -0.4 ± 0.5 kcal/mol

reactant: C=C=NC=C(C)C
product: C=C1N=CC1(C)C
barrier: 43.8 ± 0.5 kcal/mol
reaction energy: +2.7 ± 0.5 kcal/mol

reactant: C=C=NC=C(C)C
product: CC1(C)[CH-][N+]#CC1
barrier: 60.7 ± 0.5 kcal/mol
reaction energy: +43.9 ± 2.1 kcal/mol

reactant: C=C=NC=C(C)C
product: C=C(C)[CH-][N+]#CC
barrier: 63.9 ± 0.7 kcal/mol
reaction energy: +18.6 ± 0.5 kcal/mol

reactant: C=C=NC=C(C)C
product: C#C/N=C/C(C)C
barrier: 87.1 ± 0.5 kcal/mol
reaction energy: +13.7 ± 0.5 kcal/mol

* * *

reactant: C=N[C@@](N)(C#CC)[C@@H](C)CC
product: CC[C@H](C)[C@]1(N)C#CCCN1
barrier: 64.9 ± 0.8 kcal/mol
reaction energy: +22.4 ± 0.8 kcal/mol

reactant: C=N[C@@](N)(C#CC)[C@@H](C)CC
product: C=C=C1N(C)[C@]1(N)[C@@H](C)CC
barrier: 67.4 ± 0.8 kcal/mol
reaction energy: +24.0 ± 0.8 kcal/mol

* * *

reactant: CC1=C(CN)/C(=C/Cl)O1
product: CC(=O)C(=C=CCl)CN
barrier: 30.9 ± 0.6 kcal/mol
reaction energy: -14.7 ± 0.6 kcal/mol

* * *

reactant: C=C=C=C1OC(C)=C1C=O
product: C=C=C=C=C(C=O)C(C)=O
barrier: 18.2 ± 0.4 kcal/mol
reaction energy: -15.9 ± 0.4 kcal/mol

reactant: C=C=C=C1OC(C)=C1C=O
product: C=C=C=C1OC(=C)/C1=C\O
barrier: 35.0 ± 0.4 kcal/mol
reaction energy: +6.1 ± 0.4 kcal/mol